Computed reactions, easiest found (electronic energies, gas phase; relative to separate molecules; products apart, ions in contact; closed-shell steps only; from a machine-learned potential)

# CC(C)CS(=O)(=O)Cl.CCO

| product | reaction energy (kJ/mol) | barrier (kJ/mol) |
|---|---|---|
| CC[OH+]S(=O)(=O)CC(C)C.[Cl-] | 152 ± 3 | 209 ± 3 |
| CC[O+]=S(=O)(O)CC(C)C.[Cl-] | 120 ± 3 | 252 ± 3 |
| CC(C)CS(=O)(=[OH+])CCO.[Cl-] | 126 ± 3 | 393 ± 4 |

# CC[C@@H](Br)N[C@@](C)(S)OC

| product | reaction energy (kJ/mol) | barrier (kJ/mol) |
|---|---|---|
| CC/C=[NH+]/C(C)(S)OC.[Br-] | 36 ± 3 | 83 ± 3 |
| CC[C@@H](Br)[NH2+][C@@](C)([S-])OC | 93 ± 3 | 150 ± 3 |
| CCC(Br)/N=C(\C)S.CO | 55 ± 3 | 232 ± 3 |

# CC(=O)N(C)CC1CC1

| product | reaction energy (kJ/mol) | barrier (kJ/mol) |
|---|---|---|
| C=C(O)N(C)CC1CC1 | 106 ± 3 | 267 ± 3 |
| C=CCCN(C)C(C)=O | -22 ± 3 | 291 ± 3 |
| C/N=C(/C)O.C=C1CC1 | 182 ± 3 | 325 ± 3 |
| CN1C[C@@H]2CO[C@@]1(C)C2 | -10 ± 3 | 345 ± 9 |
| C=C1CC1.CNC(C)=O | 121 ± 3 | 368 ± 3 |
| C=NCC1CC1.CC=O | 160 ± 3 | 378 ± 3 |
| C/C=C/CN(C)C(C)=O | -31 ± 3 | 435 ± 3 |
| C=NC.CC(=O)C1CC1 | 125 ± 3 | 457 ± 3 |